Isomers by computed energy, eV (gas phase, no zero-point energy; best shapes found; machine-learned potential)

isomer,energy
CC1(O)COCO1,0.00
CC(=O)COCO,0.16 ± 0.01
OC1COCOC1,0.32 ± 0.01
C=C(O)COCO,0.61 ± 0.01

---

isomer,energy
CC1SCCNC1=O,0.00
CCNC(=O)C(C)=S,0.42 ± 0.03
CC1SCCN=C1O,0.46 ± 0.02
C=CSC(C)C(N)=O,0.52 ± 0.02
CCSCCN=C=O,0.57 ± 0.02
C=CSC(C)C(=N)O,1.05 ± 0.03
C=NC(=O)C(C)SC,1.09 ± 0.02
CC(C=O)SCC=N,1.39 ± 0.03

---

isomer,energy
C#C[C@H](F)[C@](C)(Br)C#CC,0.00
C#C[C@@](C)(C#CC)[C@H](F)Br,0.04 ± 0.03
C=C=C1C(=C)[C@]1(C)[C@H](F)Br,0.31 ± 0.03
C#C[C@@]1(C)/C(=C\C)[C@@]1(F)Br,0.34 ± 0.03

---

isomer,energy
C=C1CSC(=O)/C1=C(/C)Cl,0.00
C=C(Cl)C1C(=C)CSC1=O,0.14 ± 0.03
C=C1CSCC(Cl)C1=C=O,0.52 ± 0.03
C=C(Cl)C(=C=O)C(=C)CS,1.27 ± 0.03